Calculated reactions, lowest barriers found (gas phase, no zero-point energy; relative to separate molecules)

C/C=C/OC(F)(F)F.c1c[nH]cn1
→ C[C@H]1[C@H](OC(F)(F)F)[C@H]2C=N[C@@H]1N2: barrier 122 ± 4 kJ/mol   ΔE -25 ± 4 kJ/mol
→ C=CC(OC(F)(F)F)C1NC=CN1: barrier 187 ± 4 kJ/mol   ΔE +46 ± 4 kJ/mol
→ C=C[C@H](OC(F)(F)F)[C@H]1CN=CN1: barrier 189 ± 4 kJ/mol   ΔE -11 ± 4 kJ/mol
→ C=C[C@H](OC(F)(F)F)[C@@H]1CNC=N1: barrier 203 ± 4 kJ/mol   ΔE -10 ± 4 kJ/mol
→ C[C@H](COC(F)(F)F)[C@H]1C=NC=N1: barrier 216 ± 4 kJ/mol   ΔE -39 ± 4 kJ/mol
→ C[C@H](COC(F)(F)F)[C@@H]1C=NC=N1: barrier 222 ± 4 kJ/mol   ΔE -40 ± 4 kJ/mol
→ C/C(=C/OC(F)(F)F)C1N=CCN1: barrier 245 ± 4 kJ/mol   ΔE +17 ± 4 kJ/mol
→ C/C(=C/OC(F)(F)F)C1C=NCN1: barrier 252 ± 4 kJ/mol   ΔE +22 ± 4 kJ/mol
C=C(C)C#CC.c1c[nH]cn1
→ CC1=C=C(C)[C@H]2NC=N[C@H]2C1: barrier 160 ± 3 kJ/mol   ΔE -1 ± 3 kJ/mol
→ C=C=C(C(=C)C)C1CN=CN1: barrier 170 ± 3 kJ/mol   ΔE -8 ± 3 kJ/mol
→ CC#CC(C)(C)C1C=NC=N1: barrier 205 ± 4 kJ/mol   ΔE -30 ± 3 kJ/mol
→ CC(C)=C=C(C)c1ncc[nH]1: barrier 208 ± 3 kJ/mol   ΔE -126 ± 3 kJ/mol
→ CC=C=C(C)Cc1ncc[nH]1: barrier 224 ± 3 kJ/mol   ΔE -104 ± 3 kJ/mol
→ C=C(C)/C(=C\C)n1ccnc1: barrier 266 ± 4 kJ/mol   ΔE -129 ± 3 kJ/mol
C/C=C/NC(C)=O.c1c[nH]cn1
→ CC(=O)/N=C/C(C)C1NC=CN1: barrier 143 ± 4 kJ/mol   ΔE +69 ± 4 kJ/mol
→ C=C[C@H](NC(C)=O)[C@H]1CN=CN1: barrier 199 ± 4 kJ/mol   ΔE +6 ± 4 kJ/mol
→ C=C(N/C=C/C)OC1CN=CN1: barrier 230 ± 4 kJ/mol   ΔE +109 ± 4 kJ/mol
→ C/C=C/NC(=O)CC1C=NCN1: barrier 253 ± 4 kJ/mol   ΔE +24 ± 4 kJ/mol
C=C(C)C(=O)OC.c1c[nH]cn1
→ COC1=C(C)C[C@H]2NC=N[C@H]2O1: barrier 139 ± 4 kJ/mol   ΔE +40 ± 4 kJ/mol
→ CO/C(O)=C(\C)Cc1cnc[nH]1: barrier 173 ± 4 kJ/mol   ΔE +6 ± 4 kJ/mol
→ COC(=O)C(C)Cn1ccnc1: barrier 261 ± 4 kJ/mol   ΔE -81 ± 4 kJ/mol
C/C=C/C(C)=O.c1c[nH]cn1
→ CC(=O)[C@H]1[C@H](C)[C@@H]2C=N[C@H]1N2: barrier 81 ± 3 kJ/mol   ΔE -12 ± 3 kJ/mol
→ C/C(O)=C/C(C)c1cnc[nH]1: barrier 136 ± 3 kJ/mol   ΔE -63 ± 3 kJ/mol
→ CC1=C[C@H](C)[C@H]2NC=N[C@H]2O1: barrier 136 ± 3 kJ/mol   ΔE -19 ± 3 kJ/mol
→ C/C(O)=C/C(C)c1ncc[nH]1: barrier 154 ± 3 kJ/mol   ΔE -82 ± 3 kJ/mol
→ C=C[C@H](C(C)=O)[C@H]1CNC=N1: barrier 192 ± 4 kJ/mol   ΔE +8 ± 3 kJ/mol
→ CC(=O)CC(C)n1ccnc1: barrier 233 ± 3 kJ/mol   ΔE -80 ± 3 kJ/mol
C/C=C/O.c1c[nH]cn1
→ CC(C=O)C1NC=CN1: barrier 93 ± 3 kJ/mol   ΔE +13 ± 3 kJ/mol
→ C[C@H]1[C@H](O)[C@H]2C=N[C@@H]1N2: barrier 134 ± 3 kJ/mol   ΔE -20 ± 3 kJ/mol
→ C[C@H](C=O)[C@@H]1CNC=N1: barrier 148 ± 3 kJ/mol   ΔE -49 ± 3 kJ/mol
→ C[C@H](C=O)[C@@H]1CN=CN1: barrier 155 ± 3 kJ/mol   ΔE -46 ± 3 kJ/mol
→ C=C[C@H](O)[C@H]1CNC=N1: barrier 192 ± 3 kJ/mol   ΔE -7 ± 3 kJ/mol
→ C=C[C@H](O)[C@@H]1CNC=N1: barrier 198 ± 3 kJ/mol   ΔE -8 ± 3 kJ/mol
→ C/C(=C/O)C1N=CCN1: barrier 208 ± 3 kJ/mol   ΔE -4 ± 3 kJ/mol
→ C[C@H](CO)[C@@H]1C=NC=N1: barrier 216 ± 3 kJ/mol   ΔE -33 ± 3 kJ/mol
→ C/C(=C/O)C1C=NCN1: barrier 249 ± 3 kJ/mol   ΔE +7 ± 3 kJ/mol
C=C(C)COC.c1c[nH]cn1
→ COC[C@]1(C)C[C@H]2N=C[C@@H]1N2: barrier 125 ± 3 kJ/mol   ΔE -28 ± 3 kJ/mol
→ C=C(COC)CC1CNC=N1: barrier 203 ± 3 kJ/mol   ΔE -7 ± 3 kJ/mol
→ COCC(C)(C)n1ccnc1: barrier 219 ± 3 kJ/mol   ΔE -92 ± 3 kJ/mol
C/C=C/CCO.C=CC(=C)C
→ C=C[C@H](CCO)[C@H](C)C(=C)C: barrier 152 ± 2 kJ/mol   ΔE -76 ± 2 kJ/mol
→ C=CC(C)COCC/C=C/C: barrier 263 ± 2 kJ/mol   ΔE -35 ± 2 kJ/mol